Ring opening: 7 computed examples (gas phase, no zero-point energy; machine-learned potential)

(barrier, reaction energy; kcal/mol)
- CN1CSOC1=C=O → CN(C[S-])C(=O)C#[O+]: 10.4 ± 0.6, +2.0 ± 2.1
- FC1=C[C]OC1 → C=C(F)C=C=O: 16.9 ± 0.4, -42.0 ± 0.4
- Cc1[nH]c(=O)c2nc1CC2 → CC(=N)C1=NC(=C=O)CC1: 17.7 ± 0.7, -65.7 ± 0.7
- CCC1N=C(Cl)S1 → CC/C=N/C(=S)Cl: 19.8 ± 0.5, -0.8 ± 0.5
- CC1SC=C1C(Br)=C=O → C/C=C(/C=S)C(Br)=C=O: 24.9 ± 0.7, -0.5 ± 0.7
- CC1=C[C@H](N=O)[C@H]1P → CC(/C=C/N=O)=C\P: 29.6 ± 2.1, -12.2 ± 2.1
- C/C=N/C1C=C(CBr)N1C → C/C=N/C=C\C(CBr)=N\C: 30.4 ± 0.7, -16.9 ± 0.7